Computed reactions and their energies (electronic energies, gas phase; relative to separate molecules; products apart, ions in contact; closed-shell steps only; ±3 kJ/mol)

**C=CC(=O)SO.NC(=O)C1C=N1**

| product | reaction energy (kJ/mol) | kind |
|---|---|---|
| C=C[C@](O)(OC(=N)[C@H]1C=N1)SO | 44 | addition |
| C[C@H](C(=O)SO)[C@@H]1N=C1C(N)=O | -111 | addition |
| C[C@H](C(=O)SO)[C@H]1N=C1C(N)=O | -113 | addition |
| C[C@H](OC(=N)[C@H]1C=N1)C(=O)SO | -20 | addition |
| C[C@H](OC(=N)[C@@H]1C=N1)C(=O)SO | -19 | addition |
| C=C[C@](O)(NC(=O)[C@H]1C=N1)SO | -15 | addition |


**C=C=C1[C@@H](F)O[C@H]1S**

| product | reaction energy (kJ/mol) | kind |
|---|---|---|
| C=C=C(C=O)C=S.F | -27 | loss of hydrogen fluoride |
| CC#CC(F)OC=S | -39 |  |
| C=C=C(C=S)C(O)F | -60 |  |
| C#CC1=COC1S.F | 85 | loss of hydrogen fluoride |
| C=C=C=CF.O=CS | 73 | retro-[2+2] cycloaddition |


**CC(C)(C)[O+]=C=NCCN**

| product | reaction energy (kJ/mol) | kind |
|---|---|---|
| C=N.CN=C=[O+]C(C)(C)C | 75 |  |


**C=C(N)[C@H](C)[C@@H](C)CS**

| product | reaction energy (kJ/mol) | kind |
|---|---|---|
| C[C@H]1CS[C@](C)(N)[C@@H]1C | -75 |  |
| C/C=C(/C)N.C/C=C\S | 90 |  |
| CC(=N)[C@H](C)[C@@H](C)CS | -15 | [1,3] hydrogen shift |
| C[C@@H]1[C@@H](C)CSC[C@@H]1N | -65 |  |
| [CH-]=C([NH3+])[C@H](C)[C@@H](C)CS | 289 | [1,3] hydrogen shift |
| C[C@@H]1[C@@H](C)CSC[C@H]1N | -61 |  |
| CSC[C@H](C)[C@@H](C)[C]N | 151 |  |